Computed reactant, transition state and product (electronic energies, gas phase; machine-learned potential, ±3 kJ/mol)

CC#[O+].N#CCC=C=O → C=C=O.N#CCCC#[O+] (hydrogen transfer between molecules)

Reactant (Å):
C -0.84 -2.56 0.58
C -1.51 -1.55 -0.32
C -1.31 -2.83 1.78
O -1.73 -3.06 2.83
C -0.73 -0.31 -0.40
N -0.11 0.66 -0.46
H 0.03 -3.11 0.25
H -1.62 -1.94 -1.33
H -2.50 -1.29 0.04
C 2.13 2.37 -0.63
C 0.82 2.87 -0.32
O -0.10 3.47 -0.06
H 2.81 3.22 -0.62
H 2.08 1.90 -1.60
H 2.38 1.63 0.13

Transition state (Å), 106 kJ/mol above it:
C -0.16 -1.28 0.21
C -1.20 -0.98 -0.89
C -0.65 -1.31 1.50
O -0.98 -1.23 2.58
C -1.42 0.46 -0.97
N -1.49 1.61 -0.97
H 0.46 -2.16 0.04
H -0.79 -1.33 -1.84
H -2.14 -1.50 -0.73
C 1.61 0.91 -0.08
C 1.10 2.02 0.54
O 0.61 2.86 1.11
H 2.58 0.63 0.33
H 1.58 1.01 -1.16
H 0.68 -0.24 0.21

Product (Å), at 65 kJ/mol:
C -0.44 -1.61 0.72
C -1.31 -1.50 -0.55
C -0.82 -0.62 1.72
O -1.19 0.07 2.50
C -1.24 -0.16 -1.12
N -1.14 0.93 -1.50
H -0.55 -2.58 1.21
H -0.94 -2.24 -1.25
H -2.35 -1.75 -0.32
C 2.08 2.36 -0.80
C 1.49 1.65 0.12
O 0.96 1.00 0.95
H 3.15 2.46 -0.78
H 1.47 2.87 -1.53
H 0.62 -1.42 0.52

Bond lengths, start to saddle to product (Å; atoms in order): C10-H15 1.09, 1.51, 4.26; C1-H15 5.31, 1.34, 1.09


O=C=C(CCl)CCCO → C=C(CCCO)C(=O)Cl ([1,3] shift of a group)

Reactant (Å):
C 1.14 0.38 -1.06
C -0.32 0.31 -0.67
C 1.57 -0.32 -2.09
O 1.94 -0.94 -3.00
C 2.12 1.22 -0.31
Cl 2.76 0.42 1.18
C -0.58 -0.37 0.68
C -2.06 -0.43 0.97
O -2.35 -1.00 2.24
H -0.71 1.33 -0.64
H -0.88 -0.21 -1.45
H 1.65 2.13 0.03
H 2.99 1.46 -0.91
H -0.16 -1.38 0.66
H -0.07 0.17 1.48
H -2.48 0.58 1.01
H -2.58 -0.97 0.18
H -1.98 -1.89 2.26

Transition state (Å), 140 kJ/mol above it:
C 1.10 0.63 -1.01
C -0.38 0.48 -0.71
C 1.72 -0.47 -1.59
O 1.99 -1.39 -2.21
C 1.95 1.52 -0.42
Cl 3.28 -0.40 0.61
C -0.62 -0.29 0.58
C -2.11 -0.44 0.86
O -2.37 -1.06 2.11
H -0.79 1.49 -0.63
H -0.88 0.00 -1.55
H 1.54 2.26 0.25
H 2.97 1.63 -0.73
H -0.16 -1.28 0.51
H -0.14 0.21 1.42
H -2.58 0.54 0.92
H -2.59 -0.99 0.05
H -1.95 -1.93 2.11

Product (Å), at -58 kJ/mol:
C 1.28 0.64 -0.61
C -0.21 0.51 -0.52
C 1.99 -0.60 -1.01
O 1.45 -1.61 -1.33
C 1.94 1.78 -0.36
Cl 3.77 -0.54 -1.01
C -0.66 -0.32 0.68
C -2.17 -0.48 0.71
O -2.61 -1.20 1.85
H -0.64 1.51 -0.46
H -0.58 0.05 -1.44
H 1.39 2.67 -0.09
H 3.02 1.84 -0.41
H -0.19 -1.31 0.63
H -0.33 0.15 1.60
H -2.65 0.49 0.77
H -2.51 -0.97 -0.21
H -2.29 -2.10 1.78

Bond lengths, start to saddle to product (Å; atoms in order): C5-Cl6 1.81, 2.55, 3.02; C3-Cl6 3.56, 2.70, 1.78


CC(O)SCCCO → CC=O.OCCCS (loss of acetaldehyde)

Reactant (Å):
C 2.09 -0.10 -2.82
C 1.54 -0.39 -1.44
O 2.53 -0.28 -0.44
S 0.13 0.70 -1.13
C -0.43 0.00 0.44
C -1.61 0.80 0.97
C -2.08 0.27 2.32
O -2.60 -1.05 2.25
H 1.34 -0.28 -3.59
H 2.95 -0.74 -3.01
H 2.41 0.94 -2.89
H 1.19 -1.42 -1.38
H 2.79 0.64 -0.40
H -0.71 -1.04 0.26
H 0.41 0.02 1.14
H -1.32 1.84 1.09
H -2.44 0.76 0.26
H -2.90 0.88 2.68
H -1.27 0.32 3.05
H -1.87 -1.66 2.12

Transition state (Å), 210 kJ/mol above it:
C 2.18 -0.32 -2.87
C 1.79 -0.50 -1.43
O 2.48 0.10 -0.51
S 0.09 0.81 -1.18
C -0.54 -0.01 0.31
C -1.45 0.91 1.12
C -1.89 0.27 2.42
O -2.62 -0.94 2.22
H 1.42 -0.69 -3.55
H 3.10 -0.88 -3.03
H 2.38 0.73 -3.08
H 1.34 -1.48 -1.20
H 1.48 1.05 -0.56
H -1.10 -0.88 -0.02
H 0.32 -0.33 0.89
H -0.92 1.84 1.35
H -2.33 1.17 0.52
H -2.57 0.94 2.95
H -1.03 0.09 3.07
H -2.00 -1.65 2.09

Product (Å), at 43 kJ/mol:
C 2.91 -0.39 -2.48
C 2.25 -0.83 -1.21
O 2.41 -0.30 -0.13
S -0.70 0.84 -1.58
C -0.98 0.05 0.02
C -1.63 0.96 1.05
C -1.81 0.27 2.39
O -2.70 -0.84 2.33
H 2.14 -0.19 -3.22
H 3.52 -1.21 -2.86
H 3.53 0.48 -2.31
H 1.57 -1.69 -1.30
H 0.20 1.74 -1.16
H -1.63 -0.79 -0.21
H -0.03 -0.34 0.39
H -1.01 1.85 1.20
H -2.60 1.30 0.68
H -2.24 0.96 3.11
H -0.83 -0.05 2.78
H -2.22 -1.59 1.97

Bond lengths, start to saddle to product (Å; atoms in order): C2-S4 1.81, 2.16, 3.41; O3-H13 0.96, 1.38, 3.18; S4-H13 2.76, 1.54, 1.34